Loss of hydrogen cyanide: 4 computed examples (gas phase, no zero-point energy; products apart; closed-shell steps only; ±3 kJ/mol)

reaction energy in kJ/mol
CCC(C#CCC=N)SC>>C#N.C=C=CC(CC)SC  40
C=C=C/C(C)=N\CN=C>>C#N.C=C=CC(C)N=C  39
C=NOC(O)(O)N=C=C(C)S>>C#N.CC(S)=C=NC(O)(O)O  -114
CCC(C#CCC=N)SC>>C#N.CC#CC(CC)SC  33